Isomers, calculated energies in kcal/mol (electronic energies, gas phase; best shapes found; ±0.6 kcal/mol)

C#Cc1ncccc1NC(C)=O  0
C#Cc1ncccc1/N=C(\C)O  12
CC(=O)C=C=C1N=CC=CC1=N  30
C=C=C1N=CC=C/C1=N\C(C)=O  31

C=CC(Br)C(=O)Cl  0
ClC1=CC(Br)CO1  5
ClC1C=C(Br)OC1  7
ClC1(Br)C=CCO1  7

C/N=C/C1=COC(C)C1  0
CC/C=C(C=O)/C=N/C  6
C\C=C/C(/C=N/C)=C\O  9
CN/C=C(/C=O)C1CC1  11
C=CC(/C=N/C)=C\OC  23

FCc1cccnc1OC(F)(F)F  0
C=C1C=CC(F)N=C1OC(F)(F)F  21
C=C1C(OC(F)(F)F)=NC=CC1F  28
FCC1C=C=CN=C1OC(F)(F)F  76